Calculated reaction energies (gas phase, electronic energies; relative to separate molecules; products in contact; ±0.03 eV)

Start: CNOC(O)=S.N/C=C(\N)CCl
- CNOC(=S)OC(N)(CN)CCl: ΔE -0.21 eV  (addition)

* * *

Start: CC1=CC(=C=CN)C1
- CC1=C/C(=C/C=N)C1: ΔE -0.86 eV  ([1,3] hydrogen shift)
- C=C(C)CC#CC=N: ΔE -0.37 eV
- CC1=C/C(=C\C=N)C1: ΔE -0.84 eV  ([1,3] hydrogen shift)
- C=C1C=C(/C=C/N)C1: ΔE -0.80 eV  ([1,5] hydrogen shift)
- C[C@@H]1CC2=C(C=N)[C@H]21: ΔE +1.89 eV

* * *

Start: NC(=O)[C@@]1(N)C[C@@H]2CN[C@@H]2C1
- N=C(O)[C@@]1(N)C[C@@H]2CN[C@@H]2C1: ΔE +0.76 eV  ([1,3] hydrogen shift)
- N[C@]1(O)N[C@@]12C[C@@H]1CN[C@@H]1C2: ΔE +1.59 eV
- C[C@H]1NC[C@H]1CC(=N)C(N)=O: ΔE +0.54 eV
- C[C@](N)(C[C@H]1C=NC1)C(N)=O: ΔE +0.70 eV

* * *

Start: C/C=C/N=C/C.C[SiH]1SC1=O
- C/C=C/[NH+]=C/C.C[Si]1=C([O-])S1: ΔE +1.03 eV  (hydrogen transfer between molecules)